Calculated reactions (electronic energies, gas phase; machine-learned potential)

reactant: CN(C)[C:1]12CC[N:2]1/C2=C\F
product: C[N+](C)=[C:1]1CC[N-:2]/C1=C\F
bonds: broken C1–N2
barrier: 2.7 ± 0.7 kcal/mol
reaction energy: -8.8 ± 2.1 kcal/mol